Computed reactant, transition state and product (gas phase, no zero-point energy; machine-learned potential, ±2 kJ/mol)

C[C@H]1CC(=N)[C@@H]1N → CC([CH-][NH3+])CC#N

Start (Å)
C -0.3 -1.9 0.8
C -0.3 -0.4 0.6
C 0.8 0.5 1.2
C 0.7 1.3 -0.0
N 0.9 2.5 -0.3
C 0.0 0.2 -0.8
N -0.9 0.6 -1.8
H -0.4 -2.2 1.8
H -1.0 -2.4 0.1
H 0.7 -2.3 0.5
H -1.3 -0.0 0.9
H 1.7 -0.1 1.3
H 0.6 1.0 2.1
H 0.7 2.8 -1.2
H 0.8 -0.5 -1.3
H -1.7 1.1 -1.4
H -1.3 -0.2 -2.3

Saddle point (Å), 234 kJ/mol above the start
C -0.3 -1.8 1.0
C -0.2 -0.3 0.5
C 0.9 0.5 1.2
C 1.0 1.5 0.1
N 0.7 2.5 -0.3
C 0.1 -0.1 -0.9
N -0.7 0.8 -1.7
H -0.4 -1.9 2.0
H -1.1 -2.3 0.5
H 0.6 -2.3 0.7
H -1.2 0.2 0.8
H 1.8 -0.1 1.3
H 0.7 0.9 2.2
H -0.3 1.8 -1.5
H 0.4 -0.9 -1.5
H -1.7 0.9 -1.4
H -0.7 0.6 -2.7

Product (Å), 162 kJ/mol from the start
C -0.1 -1.7 1.0
C -0.2 -0.3 0.4
C 0.8 0.6 1.1
C 0.8 1.9 0.5
N 0.7 2.9 -0.0
C 0.1 -0.5 -1.1
N -0.6 0.7 -1.8
H -0.2 -1.7 2.1
H -0.9 -2.4 0.7
H 0.8 -2.2 0.8
H -1.2 0.1 0.6
H 1.8 0.1 1.0
H 0.6 0.7 2.2
H -0.1 1.6 -1.6
H -0.5 -1.3 -1.5
H -1.6 0.9 -1.6
H -0.5 0.6 -2.8

Changing bonds at start, saddle and product (Å; atoms numbered as listed): C4–C6 1.52, 2.00, 2.94; N5–H14 1.02, 1.73, 2.21; N7–H14 2.75, 1.08, 1.02


CO[C@@H]1CCO[C@@H]1N → COC(C=N)CCO

Start (Å)
C 0.9 2.0 -1.3
O 1.1 0.7 -0.8
C -0.1 0.0 -0.5
C -0.7 0.5 0.8
C -1.6 -0.7 1.2
O -1.0 -1.9 0.5
C 0.2 -1.4 -0.2
N 1.5 -1.7 0.4
H 1.8 2.4 -1.6
H 0.2 2.0 -2.1
H 0.5 2.7 -0.5
H -0.8 0.1 -1.3
H -1.3 1.4 0.7
H 0.1 0.7 1.6
H -2.6 -0.6 0.8
H -1.6 -0.9 2.2
H 0.2 -2.0 -1.1
H 1.5 -2.6 0.7
H 1.6 -1.1 1.2

Saddle point (Å), 228 kJ/mol above the start
C 0.7 2.0 -1.5
O 1.1 0.8 -1.0
C 0.0 0.0 -0.5
C -0.5 0.5 0.9
C -1.4 -0.6 1.3
O -0.8 -1.8 1.0
C 0.5 -1.4 -0.3
N 1.5 -1.6 0.6
H 1.5 2.5 -2.0
H -0.1 1.9 -2.2
H 0.3 2.7 -0.7
H -0.8 0.0 -1.2
H -1.0 1.5 0.8
H 0.4 0.6 1.6
H -2.4 -0.5 0.8
H -1.6 -0.6 2.4
H 0.3 -2.0 -1.1
H 1.9 -2.6 0.4
H 0.4 -1.8 1.4

Product (Å), 28 kJ/mol from the start
C -0.0 1.9 -1.7
O 0.9 0.9 -1.2
C 0.2 -0.1 -0.4
C -0.1 0.4 1.0
C -1.3 -0.3 1.6
O -1.3 -1.7 1.6
C 1.2 -1.2 -0.5
N 1.3 -2.1 0.5
H 0.5 2.6 -2.3
H -0.8 1.4 -2.4
H -0.6 2.4 -0.9
H -0.7 -0.4 -0.9
H -0.2 1.5 1.0
H 0.8 0.2 1.6
H -2.2 0.0 1.0
H -1.4 0.1 2.6
H 1.7 -1.3 -1.4
H 2.0 -2.8 0.3
H -0.3 -1.9 1.5

Changing bonds at start, saddle and product (Å; atoms numbered as listed): O6–C7 1.43, 1.88, 3.25; N8–H19 1.01, 1.29, 1.95; O6–H19 2.75, 1.26, 0.97